Lowest calculated barriers found (gas phase, electronic energies; relative to separate molecules; closed-shell steps only; ±0.8 kcal/mol)

reaction, reaction energy, barrier (kcal/mol)
CCC(F)NC.CCC1OC1=S >> CC[C@H](O)C(=S)[C@](F)(CC)NC  -28.6  60.3